Calculated reactions, lowest barriers found (gas phase, no zero-point energy; reactants and products apart)

reactant: C/C=C(\F)CS.N#CC1CP1
product: C=C[C@](F)(CS)C(=N)[C@@H]1CP1
barrier: 42 ± 1 kcal/mol
reaction energy: -6 ± 1 kcal/mol

reactant: C/C=C(\F)CS.N#CC1CP1
product: CC[C@](F)(CS)P1C[C@H]1C#N
barrier: 43 ± 1 kcal/mol
reaction energy: -25 ± 1 kcal/mol

reactant: C/C=C(\F)CS.N#CC1CP1
product: CC[C@](F)(CS)P1C[C@@H]1C#N
barrier: 68 ± 1 kcal/mol
reaction energy: -24 ± 1 kcal/mol

reactant: O=CCC12CN1O2
product: C=NC(=O)CC=O
barrier: 12 ± 2 kcal/mol
reaction energy: -74 ± 1 kcal/mol

reactant: O=CCC12CN1O2
product: C=C(CC=O)N=O
barrier: 29 ± 2 kcal/mol
reaction energy: -24 ± 1 kcal/mol

reactant: CCC1(NC(=O)Br)CN1
product: Br.CCC1(N=C=O)CN1
barrier: 31 ± 1 kcal/mol
reaction energy: 18 ± 1 kcal/mol

reactant: CCC1(NC(=O)Br)CN1
product: CC/C(CN)=N/C(=O)Br
barrier: 44 ± 1 kcal/mol
reaction energy: -5 ± 1 kcal/mol

reactant: CCC1(NC(=O)Br)CN1
product: CC/C(CN)=N\C(=O)Br
barrier: 46 ± 1 kcal/mol
reaction energy: -5 ± 1 kcal/mol

reactant: CCC1(NC(=O)Br)CN1
product: [CH2-]/[NH+]=C(/CC)NC(=O)Br
barrier: 51 ± 1 kcal/mol
reaction energy: 24 ± 1 kcal/mol

reactant: CCC1(NC(=O)Br)CN1
product: CCC1=NC1.NC(=O)Br
barrier: 63 ± 1 kcal/mol
reaction energy: 26 ± 1 kcal/mol

reactant: CCC1(NC(=O)Br)CN1
product: C/C=C(\CN)NC(=O)Br
barrier: 69 ± 1 kcal/mol
reaction energy: -11 ± 1 kcal/mol

reactant: C/C(=C\N)CO.CN(P)/N=C/Cl
product: CN(P)N[C@H](Cl)[C@@](C)(C=N)CO
barrier: 26 ± 1 kcal/mol
reaction energy: -17 ± 1 kcal/mol